Isomers by computed energy, kJ/mol (gas phase, electronic energies; best shapes found)

COC1(O)C(=O)NC1(C)C < COC1(O)C(O)=NC1(C)C < COC1([O-])C(O)=[NH+]C1(C)C
0, 63 ± 3, 161 ± 3

---

C=COC(C=C)C(C)=O < C1=C(C2CO2)OCCC1 < O=CCC/C=C/C1CO1 < C=CO/C(C=C)=C\CO < C=CO[C@H](C=C)[C@@H]1CO1
0, 18 ± 2, 46 ± 2, 61 ± 2, 127 ± 2

---

COC1(F)CCC(=O)NO1 < CO/N=C(/O)CCC(=O)F < COC1(F)CCC(O)=NO1 < CCC(F)(OC)ON=C=O < CO/C(F)=C/C/C(O)=N\O
0, 5 ± 3, 16 ± 3, 95 ± 3, 111 ± 3

---

CC1(C(=N)C=O)CC1 < CC(=C=N)CCC=O < CC1(C2=NC2O)CC1
0, 8 ± 2, 98 ± 2

---

C/C(=C\N=O)[C@H]1CCC[C@@H]1O < C/C(=C\N=O)CCCCC=O < CCCC(C=O)/C(C)=C/N=O
0, 23 ± 3, 31 ± 3

---

O=CCC(/C=C\OC(F)(F)F)C(F)F < O=CCC(/C=C/OC(F)(F)F)C(F)F < C=COC(/C=C/C(F)F)OC(F)(F)F
0, 1 ± 4, 66 ± 4